Computed reactions, easiest found (gas phase, no zero-point energy; products apart; closed-shell steps only)

{"reactant": "C[C@]1(F)C=CC[C@@H]1O", "reactions_kcal_mol": [{"product": "C=CCC(C)(F)C=O", "barrier": 70.5, "reaction_energy": 9.1, "error": 0.6}, {"product": "C/C=C\\C(C)(F)C=O", "barrier": 87.0, "reaction_energy": 10.4, "error": 0.6}, {"product": "CC(F)/C=C\\CC=O", "barrier": 88.2, "reaction_energy": 10.8, "error": 0.6}]}

---

{"reactant": "C=NC1(C=N)NOCS1", "reactions_kcal_mol": [{"product": "C#N.C/N=C1/NOCS1", "barrier": 41.2, "reaction_energy": -1.3, "error": 0.6, "type": "loss of hydrogen cyanide"}, {"product": "C=N/C(=C/N)NOC=S", "barrier": 45.0, "reaction_energy": -1.6, "error": 0.6}, {"product": "C#N.C/N=C1\\NOCS1", "barrier": 46.7, "reaction_energy": 1.9, "error": 0.6, "type": "loss of hydrogen cyanide"}, {"product": "C#N.C=NC(N)=S.C=O", "barrier": 48.5, "reaction_energy": -19.3, "error": 0.7}, {"product": "C=NC(C=N)(N[O-])[S+]=C", "barrier": 52.6, "reaction_energy": 51.3, "error": 2.1, "type": "ring opening"}, {"product": "C=NC(N)(C=N)SC=O", "barrier": 60.5, "reaction_energy": -37.9, "error": 2.1}]}